Calculated relative energies of isomers, kJ/mol (gas phase, electronic energies; best shapes found; ±3 kJ/mol)

C#CC(C=C)(CN)NC  0
C#C[C@@]1(NC)CN[C@@H]1C  23
C#C[C@@]1(CN)[C@@H](C)N1C  29
C[NH+]1[C-]2CC=CC21CN  90

C[C@@H]1C[C@](C)(O)[C@@H](O)N1  0
C[C@@H]1C[C@](C)(O)CN1O  144
CC(=O)CC(C)N(C)O  172
CC(CC(C)(C)O)N=O  214
CCCC(C)(O)CN=O  229

CCOC1(C)SC1=N  0
CC/[O+]=C(\C)C(=N)[S-]  92
CCO/C(C)=C1/NS1  108

CCOCOC(C)=S  0
CC(=S)CCOCO  11
CC1CCOCOS1  20
C/C(S)=C/COCO  23
C=C(S)CCOCO  28